[R]C=C=C with vinyl alcohol (addition): calculated barriers for 11 substituents R (electronic energies, gas phase; relative to separate molecules; lowest routes found)

R = methylthio: C=C=CSC.C=CO → C=C(CC=O)CSC

| R | barrier (kcal/mol) | reaction energy (kcal/mol) |
|---|---|---|
| formyl | 17.8 ± 0.3 | -40.4 ± 0.3 |
| allyl | 26.1 ± 0.4 | -43.4 ± 0.4 |
| propargyl | 26.8 ± 0.4 | -45.0 ± 0.4 |
| fluoromethyl | 27.1 ± 0.6 | -44.9 ± 0.6 |
| 2-thienyl | 21.8 ± 0.8 | -42.5 ± 0.8 |
| cyano | 23.4 ± 0.6 | -45.6 ± 0.6 |
| trimethylsilyl | 24.0 ± 0.7 | -41.0 ± 0.7 |
| cyclobutyl | 28.0 ± 0.4 | -43.5 ± 0.4 |
| methylthio | 22.8 ± 0.6 | -43.7 ± 0.6 |
| ethyl | 27.1 ± 0.3 | -43.5 ± 0.3 |
| 2-oxopropyl | 27.6 ± 0.4 | -44.6 ± 0.4 |